Isomers by computed energy, eV (electronic energies, gas phase; best shapes found; machine-learned potential)

CC(=C=O)CC(=N)Cl < C[C@@]12N[C@]1(Cl)CC2=O < CC1=C2CC1(Cl)NO2
0.00, 0.80 ± 0.09, 6.08 ± 0.09

CP(C)NC(=O)NC1CC1 < CP(C)/N=C(/O)NC1CC1 < CP(C)[NH2+]/C([O-])=N/C1CC1
0.00, 0.59 ± 0.03, 1.53 ± 0.03

O=COC(=O)C1CC/C1=N/O < O=N[C@@]12CC[C@@H]1C(=O)OCO2 < O=CO[C@]1(N=O)CC[C@@H]1C=O < O=NC1=CCC1C(=O)OCO
0.00, 0.75 ± 0.03, 0.97 ± 0.03, 1.19 ± 0.09

C/N=C/NC(C)(C)CN < CNC(C)(C)CNC=N < CN(C=N)C(C)(C)CN
0.00, 0.08 ± 0.03, 0.15 ± 0.03

CSC(=C=O)/C(O[SiH3])=C(/C)Br < CSC1([SiH3])C(=O)O/C1=C(\C)Br < CSC1=C(C(C)([SiH3])Br)OC1=O
0.00, 0.40 ± 0.03, 0.95 ± 0.03

C/C(S)=C/C(=O)CC#CF < CC(=S)/C=C(/O)CC#CF < CC(S)=C=C(O)CC#CF
0.00, 0.33 ± 0.03, 1.29 ± 0.03